Calculated barriers for different R in [R]C1C=CCC1 with ozone (addition) (gas phase, no zero-point energy; relative to separate molecules; lowest routes found; from a machine-learned potential)

R = 4-pyridyl: C1=CC(c2ccncc2)CC1.O=[O+][O-] → OOOC1=CCCC1c1ccncc1

barrier, kcal/mol
C1=CC(c2ccncc2)CC1.O=[O+][O-] → OOOC1=CCCC1c1ccncc1: 34.0 ± 2.2
N#CCC1C=CCC1.O=[O+][O-] → N#CCC1CCC=C1OOO: 33.0 ± 2.1
C1=CC(c2ccco2)CC1.O=[O+][O-] → OOOC1=CCCC1c1ccco1: 34.2 ± 2.1
CSC1C=CCC1.O=[O+][O-] → CSC1CCC=C1OOO: 36.0 ± 2.1
FCC1C=CCC1.O=[O+][O-] → OOOC1=CCCC1CF: 33.2 ± 2.4
O=C(O)CC1C=CCC1.O=[O+][O-] → O=C(O)CC1CCC=C1OOO: 34.4 ± 2.2
CN(C)C1C=CCC1.O=[O+][O-] → CN(C)C1CCC=C1OOO: 33.1 ± 2.2